Computed reactions, easiest found (electronic energies, gas phase; products apart; ±0.5 kcal/mol)

product, reaction energy, barrier (kcal/mol)

# C=CCC(C)(C)Cl
C=CC=C(C)C.Cl	16.1	50.9  (loss of hydrogen chloride)
C=CCC(=C)C.Cl	21.4	51.5  (loss of hydrogen chloride)
C=C(C)Cl.C=CC	26.0	63.8  (loss of propene)
C=CC(Cl)C(C)C	3.0	65.0
C=CC(C)(C)CCl	3.1	65.6
C=CCC(C)CCl	4.3	68.6